Computed reactions and their energies (electronic energies, gas phase; reactants and products apart; closed-shell steps only; ±3 kJ/mol)

Reactions of C=CSC(N)(Cl)C(C)C
* C=CSC(=N)C(C)C.Cl, energy change +39 kJ/mol  (loss of hydrogen chloride)
* CC(C)C(=N)Cl.CC=S, energy change +46 kJ/mol
* C=CC(N)(SCl)C(C)C, energy change +13 kJ/mol
* CC(C)=C(N)Cl.CC=S, energy change +79 kJ/mol
* C=CS.CC(C)C(=N)Cl, energy change +57 kJ/mol
* C=CCl.CC(C)C(N)=S, energy change +23 kJ/mol


Reactions of OC[C@@H]1C[C@@H]1CBr
* C=CCC(Br)CO, energy change -24 kJ/mol
* OC[C@H]1C[C@@H](Br)C1, energy change -9 kJ/mol
* CC(/C=C/O)CBr, energy change -37 kJ/mol
* C=CC(CO)CBr, energy change -16 kJ/mol
* C=CCC(O)CBr, energy change -30 kJ/mol


Reactions of NC(O)(C=O)C(=O)O
* N/C(O)=C/O.O=C=O, energy change +1 kJ/mol  (loss of carbon dioxide)
* [NH3+]C([O-])(C=O)C(=O)O, energy change +95 kJ/mol  ([1,3] hydrogen shift)
* N=C(O)C(O)C(=O)O, energy change -29 kJ/mol
* N.O=CC(=O)C(=O)O, energy change +88 kJ/mol  (loss of ammonia)
* NC1(C=O)OC1(O)O, energy change +111 kJ/mol
* N=C(C=O)C(=O)O.O, energy change +69 kJ/mol  (loss of water)
* O=C(O)[C@@]1(O)N[C@H]1O, energy change +75 kJ/mol


Reactions of N[C@@]1(Cl)CCC[C@H]1Cl
* Cl.N=C1CCCC1Cl, energy change +65 kJ/mol  (loss of hydrogen chloride)
* Cl.NC1=C(Cl)CCC1, energy change +61 kJ/mol  (loss of hydrogen chloride)
* Cl.NC1=CCCC1Cl, energy change +64 kJ/mol  (loss of hydrogen chloride)
* NC1[C@H](Cl)CC[C@H]1Cl, energy change +12 kJ/mol
* Cl.NC1(Cl)C=CCC1, energy change +69 kJ/mol  (loss of hydrogen chloride)
* N[C@@]1(Cl)CC[C@@H](Cl)C1, energy change -7 kJ/mol


Reactions of C=CC(F)(F)F.N#CC1(N)NN1
* CC(NC1(C#N)NN1)C(F)(F)F, energy change -71 kJ/mol  (addition)


Reactions of CSC(=O)CC(C)(C)C.Cl
* CSC(O)(Cl)CC(C)(C)C, energy change +29 kJ/mol  (addition)
* CC(C)(C)CC(=O)Cl.CS, energy change +31 kJ/mol
* CC(C)(C)C.CSC(=O)Cl, energy change +16 kJ/mol


Reactions of N=C/C(S)=C(\N)Cl
* N=C(Cl)/C(S)=C\N, energy change -20 kJ/mol  ([1,5] hydrogen shift)
* Cl.N=C=C(S)C=N, energy change +118 kJ/mol  (loss of hydrogen chloride)
* N=CC(=S)C(=N)Cl.[H][H], energy change +171 kJ/mol  (loss of hydrogen)


Reactions of C[C@]1(C#N)C=CC[C@@]1(C)F
* C#N.CC1=CC=CC1(C)F, energy change +117 kJ/mol  (loss of hydrogen cyanide)
* CC1=CC=CC1(C)C#N.F, energy change +44 kJ/mol  (loss of hydrogen fluoride)
* C=C1CC=CC1(C)C#N.F, energy change +68 kJ/mol  (loss of hydrogen fluoride)
* CC1=CC=CC1(C)F.[C-]#[NH+], energy change +180 kJ/mol
* C=C(F)C/C=C\C(C)=C=N, energy change +180 kJ/mol


Reactions of CC1=NN2[C@@H](C)[C@]12O
* CC1=C(O)C(C)N=N1, energy change -158 kJ/mol  (ring opening)
* CC1=NNC(C)C1=O, energy change -218 kJ/mol
* CC#N.CC1N=C1O, energy change -79 kJ/mol  (retro-[2+2] cycloaddition)
* C/C=N/N1C(=O)C1C, energy change -42 kJ/mol


Reactions of C=C(C)CC(=O)SC.C=P
* C=C(CPC)CC(=O)SC, energy change -120 kJ/mol  (addition)
* CPC/C(C)=C/C(=O)SC, energy change -135 kJ/mol  (addition)
* C=C(CCP)CC(=O)SC, energy change -100 kJ/mol  (addition)
* C=C(C)/C=C(/OPC)SC, energy change -64 kJ/mol  (addition)
* C=C(C)/C=C(\OPC)SC, energy change -77 kJ/mol  (addition)
* C=C(C)CC1(SC)CPO1, energy change -72 kJ/mol  ([2+2] cycloaddition)


Reactions of C1OC12NN2.CC1=C(O)N1
* C[C@@]1(N[C@]2(N)CO2)NC1=O, energy change -445 kJ/mol


Reactions of C#CCCC(=O)SC.COO
* C#CCCC(=O)S(C)=O.CO, energy change -139 kJ/mol
* C=C(CCC(=O)SC)OOC, energy change -149 kJ/mol  (addition)
* COO/C=C/CCC(=O)SC, energy change -133 kJ/mol  (addition)